Easiest reactions found, calculated (electronic energies, gas phase; relative to separate molecules; products apart, ions in contact; closed-shell steps only; from a machine-learned potential)

Start: F[C@@H]1C(N2OS2)=C[C@@H]1[SiH3]
  O=S=NC1=C[C@H]([SiH3])[C@@H]1F   reaction energy -70 ± 1 kcal/mol   activation energy 11 ± 2 kcal/mol


Start: COC1=NN(C)CC1=C=S
  COc1nn(C)cc1C=S   reaction energy -33 ± 1 kcal/mol   activation energy 61 ± 1 kcal/mol
  C/N=N/C(OC)=C1\CC1=S   reaction energy 41 ± 1 kcal/mol   activation energy 62 ± 2 kcal/mol
  COC1[N-]N(C)C=C1C#[S+]   reaction energy 20 ± 1 kcal/mol   activation energy 65 ± 1 kcal/mol
  COc1ccn(C)n1.[C-]#[S+]   reaction energy 13 ± 1 kcal/mol   activation energy 68 ± 2 kcal/mol


Start: CCOC(C#COC)CC
  CC=O.CCC=C=COC   reaction energy -3 ± 1 kcal/mol   activation energy 45 ± 1 kcal/mol
  C=C.CCOC=C=COC   reaction energy 20 ± 1 kcal/mol   activation energy 59 ± 1 kcal/mol
  CC[C@@H]1OCC[C@@H]1[C]OC   reaction energy 11 ± 1 kcal/mol   activation energy 63 ± 2 kcal/mol
  C#COC.C/C=C/OCC   reaction energy 23 ± 1 kcal/mol   activation energy 88 ± 1 kcal/mol


Start: CCSSC1(Br)C=CCCO1
  Br.CCSSC1=CC=CCO1   reaction energy 17 ± 1 kcal/mol   activation energy 31 ± 1 kcal/mol
  C=C/C=C\C(O)(Br)SSCC   reaction energy 10 ± 1 kcal/mol   activation energy 77 ± 1 kcal/mol
  C[C@@H]1SS[C@@]2(Br)OCCC[C@@H]12   reaction energy -13 ± 1 kcal/mol   activation energy 96 ± 1 kcal/mol


Start: CSC(F)/C(Cl)=N\N
  CS/C=C(\Cl)N=N.F   reaction energy 13 ± 1 kcal/mol   activation energy 30 ± 1 kcal/mol
  CS.N=N/C(Cl)=C\F   reaction energy 32 ± 1 kcal/mol   activation energy 54 ± 1 kcal/mol


Start: C=C(C)C(C)(Br)/C(=C/N)CO
  C=C(C)C(C)(Br)C(=C)C=N.O   reaction energy 14 ± 1 kcal/mol   activation energy 41 ± 1 kcal/mol
  CC1(C)OC/C(=C\N)C1(C)Br   reaction energy -13 ± 1 kcal/mol   activation energy 55 ± 1 kcal/mol
  C=C1C[C@@H](N)[C@H](CO)[C@]1(C)Br   reaction energy -14 ± 1 kcal/mol   activation energy 67 ± 1 kcal/mol
  C=C(C)[C@@](C)(Br)[C@H](C=N)CO   reaction energy 2 ± 1 kcal/mol   activation energy 72 ± 1 kcal/mol


Start: C=C1CC(=N)S1.CSN1CC1
  C=C(S)CC(=N)CSN1CC1   reaction energy -18 ± 1 kcal/mol   activation energy 62 ± 1 kcal/mol


Start: CC([O-])(O)Cc1ccco1
  CC(O)(O)Cc1[c-]cco1   reaction energy 16 ± 1 kcal/mol   activation energy 20 ± 1 kcal/mol
  CC(=O)O.[CH2-]c1ccco1   reaction energy 18 ± 1 kcal/mol   activation energy 20 ± 1 kcal/mol
  [CH2-]C(O)(O)Cc1ccco1   reaction energy 32 ± 1 kcal/mol   activation energy 48 ± 1 kcal/mol


Start: CCN=C=C(OC)S/N=C\N
  CC/N=C1\NC=NSC1OC   reaction energy -32 ± 1 kcal/mol   activation energy 38 ± 1 kcal/mol
  C=C.COC(C#N)S/N=C\N   reaction energy -2 ± 1 kcal/mol   activation energy 39 ± 1 kcal/mol


Start: C=COC1NS1.S=C1CC=NP1
  C[C@@H](O[C@H]1NS1)Sc1ccn[pH]1   reaction energy -31 ± 1 kcal/mol   activation energy 24 ± 1 kcal/mol
  c1cc(SCCOC2NS2)[pH]n1   reaction energy -29 ± 1 kcal/mol   activation energy 25 ± 1 kcal/mol
  S=c1ccn(CCOC2NS2)[pH]1   reaction energy -28 ± 1 kcal/mol   activation energy 42 ± 1 kcal/mol


Start: N#C/C(=C\C[SiH3])CF
  C=CC(=C=N[SiH3])CF   reaction energy 10 ± 1 kcal/mol   activation energy 45 ± 1 kcal/mol
  C=CC(=C)C#N.F[SiH3]   reaction energy -20 ± 1 kcal/mol   activation energy 54 ± 1 kcal/mol
  N#C[C@@H](CF)[C@H]1C[SiH2]1   reaction energy 13 ± 1 kcal/mol   activation energy 61 ± 1 kcal/mol
  N=C=C(/C=C\[SiH3])CF   reaction energy 27 ± 1 kcal/mol   activation energy 62 ± 1 kcal/mol
  N=C=C(/C=C/[SiH3])CF   reaction energy 24 ± 1 kcal/mol   activation energy 64 ± 1 kcal/mol
  N=C=C(CF)C1C[SiH2]1   reaction energy 37 ± 1 kcal/mol   activation energy 74 ± 1 kcal/mol
  C=C(C#N)/C=C/[SiH3].F   reaction energy 10 ± 1 kcal/mol   activation energy 75 ± 1 kcal/mol


Start: CO[C@@H]1O[C@H](F)CC[C@@H]1C
  CO[C@@H]1OC=CC[C@@H]1C.F   reaction energy 17 ± 1 kcal/mol   activation energy 54 ± 1 kcal/mol
  CO[C@H](F)CC[C@H](C)C=O   reaction energy 9 ± 1 kcal/mol   activation energy 79 ± 1 kcal/mol
  C.CO[C@H]1C=CC[C@@H](F)O1   reaction energy 24 ± 1 kcal/mol   activation energy 98 ± 2 kcal/mol
  C.C[C@H]1CC[C@@H](F)OC1=O   reaction energy -10 ± 1 kcal/mol   activation energy 108 ± 2 kcal/mol
  C=C[C@H](OC)O[C@H](F)CC   reaction energy 23 ± 1 kcal/mol   activation energy 118 ± 1 kcal/mol